Calculated reactions, lowest barriers found (gas phase, no zero-point energy; products apart)

product, barrier, reaction energy (kJ/mol)

# C=C[C@@H]1CN1[C@H](C)Cl
C/C=C\C/N=C(/C)Cl	137 ± 2	-76 ± 2
C=C[CH-][N+](=C)C(C)Cl	184 ± 2	88 ± 2  (ring opening)
C/C=C/C/N=C(/C)Cl	193 ± 2	-81 ± 2
C=CC(Cl)C/N=C/C	208 ± 2	-51 ± 2
CC(Cl)N1CC=CC1	218 ± 9	-99 ± 2  ([1,3] shift of a group)
C/C=C\C=N\C(C)Cl	255 ± 9	-82 ± 2
C=CC(CCl)/N=C/C	264 ± 2	-53 ± 2
C=[C-]C1C[NH+]1C(C)Cl	319 ± 2	304 ± 2  ([1,3] hydrogen shift)


# CCOC(C=O)(CC)CN
CCO[C@@]1(CC)CN[C@H]1O	208 ± 3	38 ± 3
CCO[C@@]1(CC)CN[C@@H]1O	211 ± 3	31 ± 3
CC/C(=C\O)CN.CC=O	240 ± 3	54 ± 3  (loss of acetaldehyde)
CC/C(C=O)=C\N.CCO	288 ± 3	7 ± 3  (loss of ethanol)
C/C=C(/CN)OCC.C=O	305 ± 3	117 ± 3  (loss of formaldehyde)
C=N.CCOC(C=O)CC	429 ± 3	95 ± 3


# N#CC1=NC(Cl)CC1
Cl.N#CC1=CCC=N1	186 ± 2	58 ± 2  (loss of hydrogen chloride)
N#CC1(Cl)CCC=N1	215 ± 2	17 ± 2  ([1,3] shift of a group)
Cl.N#CC1=NC=CC1	229 ± 3	61 ± 2  (loss of hydrogen chloride)
N#C[C-]1CCC(Cl)=[NH+]1	300 ± 2	125 ± 2  ([1,2] hydrogen shift)
N=C=C1CCC(Cl)=N1	435 ± 2	94 ± 2  ([1,5] hydrogen shift)